Lowest calculated barriers found (gas phase, no zero-point energy; products apart; closed-shell steps only; from a machine-learned potential)

C=C1CN(OC)C(F)N1

| product | reaction energy (kJ/mol) | barrier (kJ/mol) | kind |
|---|---|---|---|
| C=C1CN(OC)C=N1.F | 37 ± 3 | 144 ± 3 | loss of hydrogen fluoride |
| C=C1CN=C(F)N1.CO | -104 ± 3 | 242 ± 9 | loss of methanol |
| C=C1C=NC(F)N1.CO | -99 ± 3 | 243 ± 3 | loss of methanol |
| C=C1CNC(F)(OC)N1 | -178 ± 3 | 336 ± 3 |  |

NOC1C=CSCO1

| product | reaction energy (kJ/mol) | barrier (kJ/mol) | kind |
|---|---|---|---|
| C=O.NO/C=C/C=S | 123 ± 3 | 139 ± 3 | retro-[4+2] cycloaddition |
| C1=COCSC1.N=O | 130 ± 2 | 219 ± 3 |  |

CN(C)/C=C/O

| product | reaction energy (kJ/mol) | barrier (kJ/mol) | kind |
|---|---|---|---|
| CN(C)CC=O | -31 ± 2 | 258 ± 2 | [1,3] hydrogen shift |
| CN(C)C1CO1 | 44 ± 2 | 276 ± 2 |  |
| C#CN(C)C.O | 118 ± 2 | 322 ± 2 | loss of water |

CN(/C=C/N)CO

| product | reaction energy (kJ/mol) | barrier (kJ/mol) | kind |
|---|---|---|---|
| C/N=C/CN.C=O | 67 ± 2 | 164 ± 2 | loss of formaldehyde |
| C=O.CN/C=C/N | 84 ± 2 | 177 ± 2 | loss of formaldehyde |
| C/N=C\CN.C=O | 88 ± 2 | 206 ± 2 | loss of formaldehyde |
| CN1COC(N)C1 | -40 ± 2 | 253 ± 2 |  |
| CN(/[C-]=C/[NH3+])CO | 237 ± 2 | 261 ± 2 | [1,3] hydrogen shift |
| CN(CO)CC=N | 1 ± 2 | 277 ± 2 | [1,3] hydrogen shift |

O=C1N2OCSC12F

| product | reaction energy (kJ/mol) | barrier (kJ/mol) | kind |
|---|---|---|---|
| C=O.O=C=NC(F)=S | -235 ± 2 | 53 ± 2 | loss of formaldehyde |
| O=CSC1(F)N=C1O | -184 ± 2 | 196 ± 2 |  |

C=C(C)N1CCC=C1N

| product | reaction energy (kJ/mol) | barrier (kJ/mol) | kind |
|---|---|---|---|
| CC(C)=[N+]1CCC=C1[NH-] | 102 ± 3 | 149 ± 3 | [1,5] hydrogen shift |
| C=C(C)[NH+]1CCC=C1[NH-] | 151 ± 3 | 246 ± 3 | [1,3] hydrogen shift |
| CC1(C)N2CC=CC21N | 33 ± 3 | 247 ± 3 |  |
| C=C=C.NC1=NCCC1 | 90 ± 3 | 264 ± 3 |  |
| C=CC.NC1=NCC=C1 | 23 ± 3 | 270 ± 3 | loss of propene |
| C[C@@]12C[C@H]3CCN1[C@]32N | 57 ± 3 | 276 ± 3 |  |